Easiest reactions found, calculated (electronic energies, gas phase; reactants and products apart)

reaction, barrier, reaction energy (kJ/mol)
C=C(OC)C(CC)=C(C)C>>C=C(C)/C(CC)=C(\C)OC,180 ± 2,12 ± 2
CC(O)/C(N[SiH3])=C(\O)N(C)O>>C/N=C(\O)C(=N)C(C)O.O[SiH3],92 ± 3,-165 ± 3
CC(O)/C(N[SiH3])=C(\O)N(C)O>>C/N=C(O)/C(=N/[SiH3])C(C)O.O,120 ± 3,-100 ± 3
CC(O)/C(N[SiH3])=C(\O)N(C)O>>C/N=C(O)\C(=N\[SiH3])C(C)O.O,121 ± 3,-100 ± 3
C=C[C@@H](NC)N[C@@H]1CCC1=O>>C=C.C=CC(NC)NC=C=O,200 ± 3,136 ± 3
C=C[C@@H](NC)N[C@@H]1CCC1=O>>C/C=C/NC1CCC1=O.C=N,238 ± 3,58 ± 3
C=C[C@@H](NC)N[C@@H]1CCC1=O>>C=C/C=N/C.NC1CCC1=O,269 ± 3,36 ± 3
C=C[C@@H](NC)N[C@@H]1CCC1=O>>C=CC(/N=C/C(=O)CC)NC,378 ± 3,-42 ± 3
CC(C)NC=S.CSC1(S)NS1>>CS[C@@]1(S[C@H](S)NC(C)C)NS1,78 ± 4,-20 ± 4
CC(C)NC=S.CSC1(S)NS1>>CS[C@@]1(S)SN1[C@@H](S)NC(C)C,146 ± 4,-7 ± 4
CN(C#N)PO>>CN(C#[NH+])P[O-],141 ± 2,119 ± 2
CN(C#N)PO>>CN=C=N.O=P,141 ± 2,164 ± 2
CN(C#N)PO>>CNC#N.O=P,178 ± 2,149 ± 2
CN(C#N)PO>>CN=C=NPO,235 ± 2,19 ± 2
CN(C#N)PO>>C/[N+]([C-]=N)=P\O,252 ± 2,216 ± 9
CN(C#N)PO>>C/[N+]([C-]=N)=P/O,266 ± 2,211 ± 9
C[C]OC>>CC1CO1,135 ± 1,-190 ± 1